Loss of ammonia, calculated barrier and reaction energy (electronic energies, gas phase; products apart; closed-shell steps only; ±0.6 kcal/mol)

barrier, reaction energy in kcal/mol
- C=C1N(C)CSC1(N)O → C=C1C(=O)SCN1C.N: 37, -1
- NSC1=CCCC1(N)N → N.N=C1CCC=C1SN: 54, 9
- N/N=C/CONS → N.N#CCONS: 61, -16
- CC(C)(C)C/C(O)=C/SN → CC(C)(C)/C=C(/O)C=S.N: 62, 10
- C=NC(C)(N)CCSCCl → C=NC(=C)CCSCCl.N: 72, 17
- COC(=O)CCNN → COC(=O)CC=N.N: 72, -11